Calculated relative energies of isomers, kcal/mol (gas phase, no zero-point energy; best shapes found; ±0.4 kcal/mol)

isomer,energy
CC(=O)CCC(C)C(=O)C=O,0.0
C[C@H]1CC[C@](C)(O)OC1=C=O,13.5
CC(=O)CCC(C)C(O)=C=O,21.1
C=C(O)CCC(C)C(O)=C=O,34.2
C=CCCC(C)(O)OC#CO,68.5